Lowest calculated barriers found (electronic energies, gas phase; relative to separate molecules; products apart, ions in contact; closed-shell steps only)

Reactions of C/C=C(/C)C(N)(Br)CC
  C/C=C(/C)C(=[NH2+])CC.[Br-]   activation energy 0.58 ± 0.03 eV, energy change +0.15 ± 0.03 eV  (dissociation)
  Br.C=C/C(C)=C(/N)CC   activation energy 1.05 ± 0.03 eV, energy change +0.70 ± 0.03 eV  (loss of hydrogen bromide)
  C=C.CC/C(C)=C(/N)Br   activation energy 2.98 ± 0.03 eV, energy change +1.20 ± 0.03 eV  (loss of ethylene)
  C=C/C(C)=C(\N)Br.CC   activation energy 3.44 ± 0.03 eV, energy change +0.94 ± 0.03 eV  (loss of ethane)

Reactions of C[SiH2][C@@]1(C=O)C[C@H](S)C1
  C=O.C[SiH]=C1CC(S)C1   activation energy 2.96 ± 0.03 eV, energy change +2.36 ± 0.03 eV  (loss of formaldehyde)
  C[SiH2]C(C)(C=O)CC=S   activation energy 2.99 ± 0.03 eV, energy change -0.11 ± 0.03 eV
  C[SiH2][C@@]12COS[C@@H](C1)C2   activation energy 3.43 ± 0.09 eV, energy change +0.73 ± 0.03 eV
  C[SiH2][C@@H]1C[C@@H](SC=O)C1   activation energy 3.66 ± 0.03 eV, energy change -0.10 ± 0.03 eV

Reactions of C/C(=C/N)N=O.CC1=C(NN)C1
  C[C@]12C[C@@]1(NN)[C@](C)(N=O)[C@@H]2N   activation energy 0.56 ± 0.04 eV, energy change -1.27 ± 0.04 eV  ([2+2] cycloaddition)
  C/C(C=N)=[N+](\[O-])[C@]1(NN)C[C@H]1C   activation energy 0.89 ± 0.04 eV, energy change -1.95 ± 0.04 eV  (addition)
  C=C1C[C@]1(NN)[C@](C)(CN)N=O   activation energy 1.38 ± 0.04 eV, energy change -0.69 ± 0.04 eV  (addition)
  C[C@@](C=N)(N=O)[C@@]1(C)C[C@@H]1NN   activation energy 1.52 ± 0.04 eV, energy change -1.34 ± 0.04 eV  (addition)
  C/C(CN)=N\O.C=C1C/C1=N/N   activation energy 1.70 ± 0.09 eV, energy change -0.50 ± 0.04 eV

Reactions of O=C(O)C/C=[NH+]\[B-](F)(F)F
  O=C(O)CC(F)NB(F)F   activation energy 1.84 ± 0.03 eV, energy change +0.55 ± 0.03 eV  ([1,3] shift of a group)
  OC(O)=C/C=[NH+]\[B-](F)(F)F   activation energy 2.77 ± 0.03 eV, energy change +0.74 ± 0.03 eV  ([1,3] hydrogen shift)
  O.[O+]#C/C=C/N[B-](F)(F)F   activation energy 3.04 ± 0.03 eV, energy change +1.29 ± 0.03 eV  (loss of water)
  FB(F)F.N/C=C/C(=O)O   activation energy 3.44 ± 0.03 eV, energy change +0.77 ± 0.03 eV
  OC1C=C[NH+]([B-](F)(F)F)O1   activation energy 4.54 ± 0.09 eV, energy change +2.46 ± 0.03 eV

Reactions of C=C(C)/C(C)=C(/[O-])OO
  C=C(C)C(C)C(=O)O[O-]   activation energy 0.61 ± 0.02 eV, energy change -0.03 ± 0.02 eV  ([1,4] hydrogen shift)
  CC(=C=O)C(C)(C)O[O-]   activation energy 2.10 ± 0.02 eV, energy change +1.26 ± 0.02 eV

Reactions of F/C(CO[SiH3])=C1/CCN1
  N=C1CCC1(F)CO[SiH3]   activation energy 2.24 ± 0.09 eV, energy change -0.58 ± 0.03 eV  ([1,3] shift of a group)
  F.[SiH3]OC=C=C1CCN1   activation energy 3.17 ± 0.03 eV, energy change +1.06 ± 0.03 eV  (loss of hydrogen fluoride)

Reactions of C[C@H](Cl)[C@@]1(C)CSC=C1N
  C=CC1(C)CSC=C1N.Cl   activation energy 2.34 ± 0.03 eV, energy change +0.96 ± 0.03 eV  (loss of hydrogen chloride)
  C=CCl.CC1=C(N)CSC1   activation energy 2.65 ± 0.03 eV, energy change +1.21 ± 0.03 eV
  C[C@H](Cl)[C@@]1(C)CSCC1=N   activation energy 2.95 ± 0.03 eV, energy change -0.02 ± 0.03 eV  ([1,3] hydrogen shift)
  CC/C(=C(/N)C=S)C(C)Cl   activation energy 3.63 ± 0.03 eV, energy change +0.56 ± 0.03 eV
  C[C@H](Cl)[C@@]1(C)[C@H]2SC[C@]21N   activation energy 3.78 ± 0.03 eV, energy change +1.27 ± 0.03 eV
  C/C(CC(C)Cl)=C(\N)C=S   activation energy 3.79 ± 0.03 eV, energy change +0.47 ± 0.03 eV
  C[C@@H](CSC=C=N)[C@H](C)Cl   activation energy 4.82 ± 0.03 eV, energy change +1.20 ± 0.03 eV

Reactions of C#CC(CO)(CCl)C(C)=N
  C#C/C(CCl)=C(\C)N.C=O   activation energy 1.28 ± 0.03 eV, energy change +0.75 ± 0.03 eV  (loss of formaldehyde)
  C=C=C(CCl)C(C)=N.C=O   activation energy 1.92 ± 0.03 eV, energy change +0.74 ± 0.03 eV  (loss of formaldehyde)
  C#C[C@]1(CCl)CO[C@@]1(C)N   activation energy 2.27 ± 0.03 eV, energy change +0.35 ± 0.03 eV
  C=C=C(CO)CCl.C=C=N   activation energy 3.24 ± 0.03 eV, energy change +1.46 ± 0.03 eV
  C=C1OCC1(CCl)C(C)=N   activation energy 3.48 ± 0.03 eV, energy change -0.33 ± 0.03 eV